Computed reactant, transition state and product (gas phase, electronic energies; ±0.5 kcal/mol)

C=C(CC)C1(C)C=C1C → C=C=C/C(C)=C(\C)CC

Reactant (Å):
C -1.38 -0.85 -1.15
C -0.32 -0.65 -0.35
C 1.05 -1.17 -0.69
C 1.19 -1.85 -2.04
C -0.44 0.13 0.93
C 0.40 -0.38 2.08
C -1.72 0.87 1.22
C -0.74 1.61 0.83
C -0.14 2.91 0.46
H -2.35 -0.45 -0.87
H -1.31 -1.38 -2.08
H 1.37 -1.86 0.09
H 1.75 -0.32 -0.63
H 2.22 -2.16 -2.21
H 0.56 -2.73 -2.10
H 0.91 -1.18 -2.85
H 1.47 -0.32 1.88
H 0.19 0.21 2.97
H 0.16 -1.42 2.31
H -2.75 0.77 1.52
H -0.86 3.72 0.56
H 0.21 2.88 -0.57
H 0.72 3.12 1.09

Transition state (Å), 36.0 kcal/mol above it:
C -0.88 0.10 -1.23
C -0.14 -0.45 -0.16
C 1.11 -1.26 -0.44
C 1.32 -1.68 -1.88
C -0.46 -0.16 1.16
C 0.38 -0.71 2.29
C -1.40 0.88 1.58
C -1.20 2.06 1.00
C -0.83 2.59 -0.25
H -1.91 0.37 -1.05
H -0.62 -0.16 -2.24
H 1.08 -2.15 0.19
H 1.98 -0.69 -0.10
H 2.21 -2.30 -1.96
H 0.48 -2.26 -2.25
H 1.46 -0.83 -2.54
H 1.36 -0.23 2.33
H -0.11 -0.53 3.24
H 0.55 -1.78 2.18
H -1.93 0.78 2.52
H -1.70 2.95 -0.81
H -0.54 1.61 -0.96
H -0.03 3.33 -0.24

Product (Å), at -14.6 kcal/mol:
C -0.71 0.12 -1.36
C 0.03 -0.44 -0.18
C 1.12 -1.47 -0.45
C 1.28 -1.91 -1.90
C -0.20 -0.05 1.09
C 0.54 -0.65 2.26
C -1.15 1.01 1.47
C -1.28 2.18 0.87
C -1.38 3.33 0.26
H -1.62 0.63 -1.04
H -0.99 -0.68 -2.05
H 0.93 -2.36 0.16
H 2.07 -1.07 -0.09
H 2.12 -2.61 -1.98
H 0.39 -2.41 -2.27
H 1.49 -1.07 -2.55
H 1.52 -0.18 2.38
H -0.01 -0.49 3.18
H 0.71 -1.72 2.14
H -1.75 0.84 2.36
H -2.07 3.47 -0.56
H -0.10 0.83 -1.91
H -0.78 4.17 0.57

Changing bonds at start, saddle and product (Å; atoms numbered as listed): C5–C8 1.51, 2.35, 2.48; C9–H22 1.09, 1.24, 3.55; C1–H22 4.09, 1.57, 1.09